Isomers by computed energy, kcal/mol (gas phase, no zero-point energy; best shapes found; from a machine-learned potential)

N=CN[SiH](F)CCN  0.0
N=CNCC(F)[SiH2]N  55.6 ± 0.6
N=CN[SiH2]C(F)CN  57.6 ± 0.6

O=C(O)C1C=CC2=C1CC=C2  0.0
O=C(O)C1=CC=C2CC=CC21  0.3 ± 0.4
O=C(O)[C@@H]1C=CC2=CC=C[C@H]21  1.6 ± 0.4
O=C(O)[C@@H]1C=C[C@H]2C=CC=C21  6.3 ± 0.4

CC/C=C/C=C=O  0.0
CCC1C=CC1=O  3.2 ± 0.3
C/C=C/CC=C=O  3.3 ± 0.3
O[C@@]12C=C[C@@H]1CC2  25.6 ± 0.3

C=C(C)C(C)/C(O)=N/C  0.0
CNC[C@@]1(C)C(=O)[C@@H]1C  28.1 ± 0.6
C[C@@H]1[C@@]2(C)CN(C)[C@@]12O  29.3 ± 0.6

C/C=C(\S)C(N)(N)OC  0.0
CCC(=S)C(N)(N)OC  0.4 ± 0.6
CC[C@@]1(S)N[C@@]1(N)OC  14.6 ± 0.6

CCC(=N)C(C)CCl  0.0
C=C(C)C(N)(Cl)CC  0.6 ± 0.6
CC/C(N)=C(/C)CCl  1.5 ± 0.6
C/C=C(/[NH3+])[C-](C)CCl  62.9 ± 0.6